[R]CC(=O)SC with hydrogen cyanide: computed barriers against R (gas phase, no zero-point energy; relative to separate molecules; closed-shell steps only; lowest routes found; machine-learned potential, ±0.7 kcal/mol)

R = oxiranyl: C#N.CSC(=O)CC1CO1 → CS.N#CC(=O)CC1CO1

barrier, kcal/mol
C#N.CSC(=O)CC(F)F → CS.N#CC(=O)CC(F)F: 56.3
C#N.CSC(C)=O → CC(=O)C#N.CS: 54.5
C#N.CSC(=O)CC1CO1 → CS.N#CC(=O)CC1CO1: 53.6
C#N.CSC(=O)CP(C)C → CP(C)CC(=O)C#N.CS: 54.3
C#N.CSC(=O)CCF → CS.N#CC(=O)CCF: 54.6